Lowest calculated barriers found (gas phase, electronic energies; reactants and products apart; closed-shell steps only)

Start: BrC1C=NC1.FC#CC1=CC1

| product | barrier (kcal/mol) | reaction energy (kcal/mol) | kind |
|---|---|---|---|
| FC1=C=C2C[C@H]2[C@@H]2[C@@H](Br)CN12 | 13 ± 1 | -44 ± 1 | [4+2] cycloaddition |
| FC1=C=C2C[C@H]2N2C[C@@H](Br)[C@H]12 | 21 ± 1 | -42 ± 1 | [4+2] cycloaddition |

Start: CC/N=C\SC(O)S

| product | barrier (kcal/mol) | reaction energy (kcal/mol) | kind |
|---|---|---|---|
| CCNC=S.OC=S | 35 ± 1 | -4 ± 1 |  |
| CCNC=S.O=CS | 36 ± 1 | -5 ± 1 |  |
| CC/N=C\SC=S.O | 41 ± 1 | +7 ± 1 | loss of water |
| CC/N=C\SC=O.S | 44 ± 1 | +5 ± 1 | loss of hydrogen sulfide |
| CC/N=C\S.OC=S | 47 ± 1 | +8 ± 1 |  |

Start: CC(=O)C#C/C(C)=N\F

| product | barrier (kcal/mol) | reaction energy (kcal/mol) | kind |
|---|---|---|---|
| C=C(C#CC(C)=O)NF | 67 ± 1 | +13 ± 1 | [1,3] hydrogen shift |
| C/N=C(/F)C#CC(C)=O | 76 ± 1 | -33 ± 1 |  |
| CC(/C=C1/CC1=O)=N/F | 81 ± 2 | +16 ± 1 |  |
| C=C([O-])C#C/C(C)=[NH+]\F | 89 ± 1 | +60 ± 2 | [1,6] hydrogen shift |

Start: C#CC(=C)[C@]1(F)O[C@H]1C

| product | barrier (kcal/mol) | reaction energy (kcal/mol) | kind |
|---|---|---|---|
| C=C=C=CC(C)C(=O)F | 49 ± 1 | -24 ± 1 |  |
| C#CC1=C(F)C(C)OC1 | 55 ± 2 | -13 ± 1 | [1,3] shift of a group |
| C#CC(=C)C(O)(F)C=C | 60 ± 1 | -10 ± 1 |  |
| C#C/C(C)=C(\F)C(C)=O | 64 ± 2 | -21 ± 1 |  |

Start: BNCC(=C)C.CSCC(=S)S

| product | barrier (kcal/mol) | reaction energy (kcal/mol) | kind |
|---|---|---|---|
| BNCC(C)CSC(=S)CSC | 26 ± 1 | -25 ± 1 | addition |
| C=C(C)CNBSC(S)CSC | 30 ± 1 | -36 ± 1 | addition |

Start: C=C1N=CC(Cl)=N1.CC1OBSS1

| product | barrier (kcal/mol) | reaction energy (kcal/mol) | kind |
|---|---|---|---|
| C=C1N=CC(Cl)=[N+]1[BH-]1OC(C)SS1 | -3 ± 1 | -8 ± 1 | addition |
| C/C(OB[S-])=[S+]/Cc1nc(Cl)c[nH]1 | 34 ± 2 | +8 ± 1 |  |
| C=C1NC(Cl)=CN1B1OC(C)SS1 | 47 ± 1 | -38 ± 1 | addition |
| C=C1N2C=C(Cl)N1SBOC(C)S2 | 69 ± 2 | +31 ± 1 |  |

Start: C/C=C/N(C#N)OC

| product | barrier (kcal/mol) | reaction energy (kcal/mol) | kind |
|---|---|---|---|
| C=O.CC/C=N/C#N | 26 ± 1 | -30 ± 1 | loss of formaldehyde |
| C/C=C/N=C=N.C=O | 31 ± 1 | -24 ± 1 | loss of formaldehyde |

Start: CP1C2=NC=C=C2CC1(C)C

| product | barrier (kcal/mol) | reaction energy (kcal/mol) | kind |
|---|---|---|---|
| CP1[C@]2(C)CC3=CC=N[C@@]31C2 | 52 ± 2 | -60 ± 2 |  |
| CP1C2=C(C=C=N2)CC1(C)C | 62 ± 2 | -4 ± 2 | [1,5] hydrogen shift |
| CP1c2[nH]c#cc2CC1(C)C | 66 ± 2 | +17 ± 2 | [1,5] hydrogen shift |